Calculated reaction energies (electronic energies, gas phase; products apart, ions in contact; closed-shell steps only; machine-learned potential, ±0.6 kcal/mol)

**N=NCOON[SiH2]C(N)=S**
1. N=NC[O-].NC(=S)[SiH2][NH+]=O; ΔE = -9 kcal/mol  (dissociation)
**O=NC#CC1(F)CO1**
1. O=NC(F)=C=C1CO1; ΔE = 2 kcal/mol  ([1,3] shift of a group)
2. N#CC(=O)C1(F)CO1; ΔE = -86 kcal/mol  ([1,3] shift of a group)
**CC#CC1=C[C@](C)(NC)[C@H]1C**
1. CC#CC(/C=C(/C)NC)=C/C; ΔE = -12 kcal/mol  (ring opening)
2. C=CC(C)(C=C=C=CC)NC; ΔE = 10 kcal/mol
3. CC=C=C1[C@H](C)[C@]2(NC)C[C@H]12; ΔE = 13 kcal/mol
**CC1=NCC(N)N(N)S1**
1. CC(=S)NCC(N)N=N; ΔE = -3 kcal/mol
2. C=NC(C)=S.N/C=N\N; ΔE = 20 kcal/mol  (retro-[4+2] cycloaddition)
3. C/C=N/CC(N)[N+](=N)[S-]; ΔE = 16 kcal/mol
4. C/C(=N/CC=N)SNN; ΔE = 20 kcal/mol
5. C=C1NCC(N)N(N)S1; ΔE = 15 kcal/mol  ([1,3] hydrogen shift)
6. C/N=C(/C)SN(N)C=N; ΔE = 12 kcal/mol
**CC1(N)CCN(O)CC1=O**
1. CC1(N)CC[NH+]([O-])CC1=O; ΔE = 19 kcal/mol  ([1,2] hydrogen shift)
2. C[C@]12CCN(O)C[C@@]1(O)N2; ΔE = 18 kcal/mol
3. CC1(N)CC=NCC1=O.O; ΔE = -24 kcal/mol  (loss of water)
4. CCC(C)(N)C(=O)CN=O; ΔE = 21 kcal/mol
**FCC(=S)C1COC1**
1. C=CC(=S)CF.C=O; ΔE = 7 kcal/mol  (retro-[2+2] cycloaddition)
2. C=O.FCC1=CCS1; ΔE = 10 kcal/mol  (loss of formaldehyde)
3. F/C=C(/S)C1COC1; ΔE = 3 kcal/mol  ([1,3] hydrogen shift)
4. FCC(S)=C1COC1; ΔE = 2 kcal/mol  ([1,3] hydrogen shift)
5. C=C(CO)C(=S)CF; ΔE = -11 kcal/mol
**CCCPCC(N)=S**
1. CCCPCC(=N)S; ΔE = 13 kcal/mol  ([1,3] hydrogen shift)
2. CCCP1CC1(N)S; ΔE = 20 kcal/mol
3. CCCP/C=C(\N)S; ΔE = 15 kcal/mol  ([1,3] hydrogen shift)
4. CCCP1CC1([NH3+])[S-]; ΔE = 39 kcal/mol
5. CCCP1CC([S-])[NH2+]1; ΔE = 30 kcal/mol
6. CC[C@H]1PC[C@]1(N)S; ΔE = 16 kcal/mol
7. CCCPC.N=C=S; ΔE = 18 kcal/mol
**CC1C[BH-]2[SH+]C21O**
1. C[C@H]1C[C@@]1(O)BS; ΔE = -19 kcal/mol
2. CC(C)C1(O)BS1; ΔE = -20 kcal/mol
3. CC1CBC1=S.O; ΔE = 19 kcal/mol  (loss of water)
4. CC(C=O)CBS; ΔE = -33 kcal/mol
**C/C=C(\CC)N1CC1**
1. CCC1=NCCC1C; ΔE = -38 kcal/mol  ([1,3] shift of a group)
2. C/C=N/C(=C/C)CC; ΔE = -20 kcal/mol
3. CCC1(N2CC2)CC1; ΔE = 10 kcal/mol
**CN(N)C1=CCNN=C1**
1. CN(N)C1=C[CH-][NH+]=NC1; ΔE = 14 kcal/mol  (hydrogen shift)
2. CN(N)C1=CNNC=C1; ΔE = 11 kcal/mol  ([1,5] hydrogen shift)
3. CN(N)C1=C[N-][NH+]=CC1; ΔE = 15 kcal/mol  ([1,2] hydrogen shift)
4. [CH2-][NH+]1C=C(N(C)N)C=N1; ΔE = 74 kcal/mol  ([1,2] shift of a group)
5. C=N/N=C\C(=C)N(C)N; ΔE = 20 kcal/mol
**CNS/C(Br)=C(/F)C#CN=O**
1. CNON=C=C=C(F)C(=S)Br; ΔE = 15 kcal/mol  ([1,7] shift of a group)
**C=CC(C)(O)C(=C)C#N**
1. C=C=C=N.C=CC(C)=O; ΔE = 50 kcal/mol
2. C=C=C=NC/C=C(/C)O; ΔE = 38 kcal/mol  ([3,3] sigmatropic shift)
3. C=CC(=C)C(=C)C#N.O; ΔE = 12 kcal/mol  (loss of water)
4. C=C=C=N.C=CC(=C)O; ΔE = 60 kcal/mol
5. C=C[C@]1(C)C[C@@]1(O)C#N; ΔE = 9 kcal/mol
6. C=CC1(C)OC(=N)C1=C; ΔE = 13 kcal/mol
7. C=CC#N.C=CC(C)=O; ΔE = 11 kcal/mol
8. C=C.C=C(C#N)C(C)=O; ΔE = 12 kcal/mol  (loss of ethylene)